Computed barriers and reaction energies (electronic energies, gas phase; reactants and products apart; machine-learned potential, ±3 kJ/mol)

reactant: CS[C:1](C)=[O:2].C[N:3]=[N+]=[N-:4]
product: CS[C:1]1(C)[O:2][N:3](C)N=[N:4]1
bonds: formed C1–N4, O2–N3
barrier: 169 kJ/mol
reaction energy: 92 kJ/mol

reactant: CC(=O)[S:1][CH3:2].CN=[N+]=[N-:3]
product: C/N=N/[N:3]([S:1]C(C)=O)[CH3:2]
bonds: broken S1–C2; formed S1–N3, C2–N3
barrier: 341 kJ/mol
reaction energy: 7 kJ/mol

reactant: C1CC2C[CH2:1][CH2:2][NH:3]C1=[N:4]2
product: C1CC(C[CH:1]=[CH2:2])[NH:4]C1=[NH:3]
bonds: broken C1–H5, C2–N3; formed N4–H5
barrier: 174 kJ/mol
reaction energy: -83 kJ/mol

reactant: C1CNC2=[N:1]C(C1)C[CH2:2]2
product: C1CNC2=[CH:2]CC(C1)[NH:1]2
bonds: broken C2–H3; formed N1–H3
barrier: 326 kJ/mol
reaction energy: 11 kJ/mol

reactant: C1CC2C[CH2:3][C:2](=N2)[NH:1]C1
product: C1CC(C[CH3:3])N=[C:2]=[N:1]C1
bonds: broken N1–H4, C2–C3; formed C3–H4
barrier: 356 kJ/mol
reaction energy: -3 kJ/mol

reactant: CC(=[O:1])[O:2][O:3][CH2:4]C(N)=O
product: CC([OH:1])=[O:2].NC(=O)[CH:4]=[O:3]
bonds: broken O2–O3, C4–H5; formed O1–H5
barrier: 143 kJ/mol
reaction energy: -215 kJ/mol

reactant: CC(=O)OOCC([NH2:1])=[O:2]
product: CC(=O)OOCC(=[NH:1])[OH:2]
bonds: broken N1–H3; formed O2–H3
barrier: 202 kJ/mol
reaction energy: 57 kJ/mol

reactant: CC(=O)OO[CH2:1][C:2](=O)[NH2:3]
product: CC(=O)OO[CH3:1].O=[C:2]=[NH:3]
bonds: broken C1–C2, N3–H4; formed C1–H4
barrier: 390 kJ/mol
reaction energy: 81 kJ/mol

reactant: C(=[CH2:3])[OH:4].CS[C:1](CP(C)C)=[O:2]
product: CS[C:1](CP(C)C)([OH:2])[CH2:3]C=[O:4]
bonds: broken O4–H5; formed C1–C3, O2–H5
barrier: 105 kJ/mol
reaction energy: -39 kJ/mol

reactant: CSC([CH2:1]P(C)C)=[O:2].O[CH:4]=[CH2:3]
product: CS/C(=[CH:1]/P(C)C)[O:2][CH:4](O)[CH3:3]
bonds: broken C1–H5; formed O2–C4, H5–C3
barrier: 167 kJ/mol
reaction energy: -10 kJ/mol

reactant: CP(C)C[C:1](=O)[S:2]C.O[CH:4]=[CH2:3]
product: CP(C)C[C:1](=O)[CH2:3][CH:4](O)[S:2]C
bonds: broken C1–S2; formed C1–C3, S2–C4
barrier: 168 kJ/mol
reaction energy: -64 kJ/mol

reactant: C=C[OH:3].CP(C)C[C:1](=O)[S:2]C
product: C=C[O:3][C:1](=O)CP(C)C.C[SH:2]
bonds: broken C1–S2, O3–H4; formed C1–O3, S2–H4
barrier: 178 kJ/mol
reaction energy: 15 kJ/mol

reactant: CP(C)C[C:1](=O)[S:2]C.O[CH:4]=[CH2:3]
product: CP(C)C[C:1](=O)[CH:4](O)[CH2:3][S:2]C
bonds: broken C1–S2; formed C1–C4, S2–C3
barrier: 190 kJ/mol
reaction energy: -65 kJ/mol

reactant: C(=[CH2:3])[OH:4].CS[C:1](CP(C)C)=[O:2]
product: CS[CH:1](CP(C)C)[O:2][CH2:3]C=[O:4]
bonds: broken O4–H5; formed C1–H5, O2–C3
barrier: 257 kJ/mol
reaction energy: 11 kJ/mol